Computed reactions, easiest found (electronic energies, gas phase; reactants and products apart; closed-shell steps only)

product, reaction energy, barrier (kcal/mol)

Reactions of C=C(O)C(SCC)C(=O)O
C/C(O)=C/C(=O)O.CC=S	6 ± 1	34 ± 1
CCS/C=C(\C)O.O=C=O	-7 ± 1	38 ± 1
CCSC1C(=O)CC1(O)O	15 ± 1	52 ± 1
CCSC(C(C)=O)C(=O)O	-9 ± 1	62 ± 1
C=C1OC(=O)C1SCC.O	25 ± 1	62 ± 1
C=C(O)CSCC.O=C=O	-8 ± 1	77 ± 1
C#CC(SCC)C(=O)O.O	36 ± 1	81 ± 1
C=C=O.CCSCC(=O)O	18 ± 1	97 ± 1

Reactions of C=C(O)OCCl.CC(=O)C(S)Cl
C[C@@](O)(CC(=O)OCCl)[C@H](S)Cl	-39 ± 1	10 ± 1

Reactions of CC1SN1/C(Cl)=C\Cl
C/C=[N+]([S-])/C(Cl)=C\Cl	1 ± 1	30 ± 1
C=CS/N=C(/Cl)CCl	-12 ± 1	43 ± 1

Reactions of ClC1C=C=C=C1.O=C(O)C1OS1
O[C@@]1([C@H]2OS2)O[C@H]2C#C[C@@H]1[C@@H]2Cl	-11 ± 1	24 ± 1

Reactions of C=CC(F)SC.CN/C=C/CF
C/N=C/[C@@H](CF)[C@H](C)[C@@H](F)SC	-26 ± 1	34 ± 1

Reactions of C[C@@](C=S)(/C=N/S)[C@@H](O)ON
C/C(C=S)=C/NS.NOC=O	-3 ± 1	31 ± 1
CC(C=O)(C=S)/C=N/S.NO	17 ± 1	64 ± 1

Reactions of CN1NN=C2[C@@H]1CC[C@]2(N)F
CN1NN=C2C(=N)CCC21.F	13 ± 1	42 ± 1
C=N[C@H]1CC[C@](N)(F)/C1=N/N	-13 ± 1	59 ± 2
C/N=C1/CC[C@](N)(F)[C@H]1N=N	-7 ± 1	62 ± 1
C=N[C@H]1CC[C@](N)(F)[C@@H]1N=N	-3 ± 1	69 ± 1
CCC(N)(F)c1cn(C)nn1	-30 ± 1	72 ± 1
C/N=C1\CC[C@](N)(F)[C@H]1N=N	-11 ± 1	72 ± 1
C=N[C@H]1CC[C@](N)(F)[C@H]1N=N	-2 ± 1	78 ± 1

Reactions of C=C(N)NCCC
C=C([NH-])[NH2+]CCC	38 ± 1	51 ± 1
C=C([NH3+])[N-]CCC	42 ± 1	52 ± 1
CCC/N=C(/C)N	-9 ± 1	54 ± 1
CCCNC(C)=N	-10 ± 1	55 ± 1
C=NC(=C)N.CC	23 ± 1	104 ± 1

Reactions of C=N/C(=C\ON)S/C=C/C
C#CC.C=NC(=S)CON	34 ± 1	63 ± 1

Reactions of C=C[C@@H](C)[C@H]1CS1
C=CC(C)C(=C)S	3 ± 1	61 ± 2

Reactions of C=C(C)[C@@H](C)[C@@H](C)NO
C/C=N\O.CC=C(C)C	7 ± 1	46 ± 1
C[C@H]1NOC(C)(C)[C@H]1C	-14 ± 1	51 ± 1
C=C(C)C(C)C(C)=N.O	-30 ± 1	61 ± 1
C/C=N\O.C=C(C)CC	8 ± 1	95 ± 1
C=C(C)C(C)CC.N=O	29 ± 1	108 ± 1

Reactions of CO/C=C1\CNSC1
CC1(C=O)CNSC1	-20 ± 1	73 ± 1
COCC12CSN1C2	28 ± 1	92 ± 1